O=CC1=CCC1 with 6 partners: lowest computed barriers found (gas phase, electronic energies; relative to separate molecules; from a machine-learned potential, ±0.5 kcal/mol)

barrier and reaction energy in kcal/mol
dimethylamine → CN(C)C1CC/C1=C/O   15   -13
hydrogen bromide → OC(Br)C1=CCC1   18   -11
vinyl alcohol → O[C@H]1C[C@@H]2CCC2=CO1   21   -30
1-methoxybutadiene → CO[C@H]1C=CC[C@H](C2=CCC2)O1   22   -26
nitric acid → O=C[C@]12CC[C@H]1ON(O)O2   26   -13
methanethiol → CSC(O)C1=CCC1   37   -13